Computed reactions and their energies (electronic energies, gas phase; reactants and products apart; closed-shell steps only; from a machine-learned potential, ±2 kJ/mol)

reaction, reaction energy (kJ/mol)
C[C@]12CBO[C@H]1C2 >> CC1C=COBC1  -40
C[C@]12CBO[C@H]1C2 >> CC1=C(C)OBC1  -61
C[C@]12CBO[C@H]1C2 >> C=C1OBCC1C  -43
C[C@]12CBO[C@H]1C2 >> CC1=CBOC1C  -74
C[C@]12CBO[C@H]1C2 >> C=C1CBOC1C  -37
C[C@]12CBO[C@H]1C2 >> CC1(CBO)C=C1  142
CC(C)SC(=O)C(=O)F >> CC(C)SC(=O)F.[C-]#[O+]  -2
CC(C)SC(=O)C(=O)F >> C=CC.O=C(F)C(O)=S  123
CC(C)SC(=O)C(=O)F >> CC(C)OC(=S)C(=O)F  38
CC(C)SC(=O)C(=O)F >> CC(C)=S.O=C=C(O)F  282
CC(C)SC(=O)C(=O)F >> CC1(C)SC(=O)C1(O)F  14
CC(C)SC(=O)C(=O)F >> C[C@H]1C[C@@](O)(F)C(=O)S1  -39
OCOC(Cl)(Br)CF >> O=C(Br)CF.OCCl  8
OCOC(Cl)(Br)CF >> OCOC(F)(Cl)CBr  -40
OCOC(Cl)(Br)CF >> C=O.OC(Cl)(Br)CF  66
CCC(C)(C)OC=C=O >> CC=C(C)C.O=CC=O  15
CCC(C)(C)OC=C=O >> C=C(C)CC.O=CC=O  19
CCC(C)(C)OC=C=O >> C[C@H]1[C@@H](C=O)OC1(C)C  -47
CCC(C)(C)OC=C=O >> CCC1(C)CC(=O)CO1  -131
CCC(C)(C)OC=C=O >> CC1(C)CCC(=O)CO1  -133
CCC(C)(C)OC=C=O >> C=C(C)CC.O=C=CO  92
FC1(Br)ON2OC=C21 >> O=CC1=NOC1(F)Br  -312
CNC#CC=S.NC=O >> CN=C=C(C=S)C(N)O  -85
CNC#CC=S.NC=O >> CNC1=C=CSC(N)O1  4
CNC#CC=S.NC=O >> CN(C#CC=S)C(N)O  -4
CNC#CC=S.NC=O >> CNC(=C=C=S)C(N)O  -88
CNC#CC=S.NC=O >> CNC#CC(S)NC=O  -49
CNC#CC=S.NC=O >> CNC#CCSOC=N  62
CNC#CC=S.NC=O >> CN=C=C(C=S)OCN  -2